Lowest calculated barriers found (electronic energies, gas phase; reactants and products apart; closed-shell steps only)

From C=CC(F)ON.C=CC(N)C=O

| product | barrier (kcal/mol) | reaction energy (kcal/mol) | kind |
|---|---|---|---|
| NOC(F)CCC/C=C(\N)C=O | 30 ± 1 | -40 ± 1 | addition |
| C=C[C@@H](N)[C@@H](O)C/C=C(/F)ON | 39 ± 1 | -13 ± 1 | addition |

From CC(P)/C(C/C=C\N)=N\O

| product | barrier (kcal/mol) | reaction energy (kcal/mol) | kind |
|---|---|---|---|
| C[C@@H]1P[C@@H](N)CC/C1=N/O | 54 ± 2 | -18 ± 1 |  |
| C/C(P)=C(/CCC=N)NO | 55 ± 1 | 12 ± 1 |  |
| C[C@@H](P)[C@@]1(N=O)C[C@H]1CN | 82 ± 1 | 28 ± 1 |  |
| CCP.O/N=C1/CC=CN1 | 86 ± 1 | 6 ± 1 |  |

From C1=CSCPC1

| product | barrier (kcal/mol) | reaction energy (kcal/mol) | kind |
|---|---|---|---|
| C=CC=S.C=P | 45 ± 1 | 45 ± 1 | retro-[4+2] cycloaddition |
| C=PCCC=S | 54 ± 1 | 22 ± 1 |  |
| C=[PH]1CC=CS1 | 58 ± 1 | 20 ± 1 | [1,2] shift of a group |
| C=PC/C=C\S | 64 ± 1 | 20 ± 1 |  |
| C1SCP2CC12 | 72 ± 1 | -4 ± 1 |  |

From N[C@@]1(F)SP(O)C[C@H]1P

| product | barrier (kcal/mol) | reaction energy (kcal/mol) | kind |
|---|---|---|---|
| N=C(F)C(P)CP(O)S | 32 ± 1 | 8 ± 1 |  |
| F.N=C1SP(O)CC1P | 35 ± 1 | 6 ± 1 | loss of hydrogen fluoride |
| NC1(F)[SH+]P([O-])CC1P | 43 ± 1 | 27 ± 1 | [1,3] hydrogen shift |
| N[C@@](F)(S)[C@H](P)CP=O | 43 ± 1 | 28 ± 1 |  |

From CCC(CC=O)[Si](C)(C)F

| product | barrier (kcal/mol) | reaction energy (kcal/mol) | kind |
|---|---|---|---|
| CC[C@@H]1C[C@@H]1O[Si](C)(C)F | 53 ± 1 | -12 ± 1 |  |
| CC[C@@H]1C[C@@H](C)O[Si@]1(C)F | 57 ± 1 | -33 ± 1 |  |
| C/C=C/[Si](C)(C)F.C=CO | 58 ± 1 | 28 ± 1 |  |
| C=CC(CCO)[Si](C)(C)F | 66 ± 1 | 11 ± 1 |  |
| C=C(CC)[Si](C)(C)F.C=O | 78 ± 1 | 29 ± 1 | loss of formaldehyde |
| C.C=[Si](F)C(CC)CC=O | 95 ± 1 | 59 ± 1 | loss of methane |
| C.CC/C(CC=O)=[Si](\C)F | 98 ± 1 | 55 ± 1 | loss of methane |

From C=C1[C@@H](C)[C@@H]2[SiH2][C@H]12

| product | barrier (kcal/mol) | reaction energy (kcal/mol) | kind |
|---|---|---|---|
| C[C@H]1[C@H]2[C@H]3[Si@@H]2[C@]13C | 55 ± 1 | 4 ± 1 |  |

From S=C1COCS1

| product | barrier (kcal/mol) | reaction energy (kcal/mol) | kind |
|---|---|---|---|
| C=O.S=C1CS1 | 50 ± 1 | 35 ± 1 | loss of formaldehyde |
| C1O[C@@H]2S[C@@H]2S1 | 56 ± 1 | 12 ± 1 |  |
| SC1=COCS1 | 64 ± 1 | 9 ± 1 | [1,3] hydrogen shift |
| S=CCOC=S | 72 ± 1 | 15 ± 1 |  |
| C=C(S)SC=O | 75 ± 1 | 4 ± 1 |  |
| CSC(=S)C=O | 87 ± 2 | 3 ± 1 |  |

From CC1=C(O)CSN1C

| product | barrier (kcal/mol) | reaction energy (kcal/mol) | kind |
|---|---|---|---|
| C/N=C(\C)C1(O)CS1 | 41 ± 2 | -5 ± 1 | [1,3] shift of a group |
| CN1SC[C@@H]2O[C@@]21C | 64 ± 1 | 10 ± 1 |  |
| CSN(C)C(C)=C=O | 87 ± 1 | 14 ± 1 |  |